Calculated reactions (gas phase, electronic energies; closed-shell steps only)

{
  "reactant": "C/N=C\\C1=C(S)CNC1",
  "reactions_kj_mol": [
    {
      "product": "CN/C=C1/CNCC1=S",
      "barrier": 110,
      "error": 3,
      "type": "[1,5] hydrogen shift"
    },
    {
      "product": "C=N/C=C1/CNCC1S",
      "barrier": 162,
      "error": 3,
      "type": "[1,5] hydrogen shift"
    },
    {
      "product": "C/N=C\\[C@]12CNC[C@H]1S2",
      "barrier": 200,
      "error": 9
    }
  ]
}

{
  "reactant": "C=C(C#N)C1(C)CC1",
  "reactions_kj_mol": [
    {
      "product": "C=C/C(C)=C(\\C)C#N",
      "barrier": 250,
      "error": 9
    },
    {
      "product": "C=C1CC1.C=C=C=N",
      "barrier": 386,
      "error": 2
    },
    {
      "product": "C=C.C=CC(=C)C#N",
      "barrier": 410,
      "error": 2,
      "type": "loss of ethylene"
    },
    {
      "product": "C=C1C(=N)[C@H]2C[C@@]12C",
      "barrier": 439,
      "error": 3
    }
  ]
}

{
  "reactant": "COC(C)(OC)C(C)C[SiH3]",
  "reactions_kj_mol": [
    {
      "product": "CO.CO/C(C)=C(/C)C[SiH3]",
      "barrier": 270,
      "error": 3,
      "type": "loss of methanol"
    },
    {
      "product": "C.CO[C@]1(C)O[SiH2]C[C@@H]1C",
      "barrier": 311,
      "error": 3,
      "type": "loss of methane"
    },
    {
      "product": "CO[C@](C)(O)[C@@H](C)C[SiH2]C",
      "barrier": 386,
      "error": 9
    },
    {
      "product": "C=C(OC)OC.CCC[SiH3]",
      "barrier": 469,
      "error": 3
    }
  ]
}

{
  "reactant": "N#CC12CCC1=C(Cl)C2",
  "reactions_kj_mol": [
    {
      "product": "C=C(Cl)C1=C(C#N)CC1",
      "barrier": 113,
      "error": 3,
      "type": "ring opening"
    }
  ]
}

{
  "reactant": "NOC1CCC1=S",
  "reactions_kj_mol": [
    {
      "product": "N=O.SC1=CCC1",
      "barrier": 176,
      "error": 2
    },
    {
      "product": "NOC1=C(S)CC1",
      "barrier": 214,
      "error": 2
    },
    {
      "product": "C=C=S.C=CON",
      "barrier": 233,
      "error": 9,
      "type": "retro-[2+2] cycloaddition"
    }
  ]
}

{
  "reactant": "C=C(CF)[C@]1(C)O[C@@H]1O",
  "reactions_kj_mol": [
    {
      "product": "C=C(CF)C(C)(O)C=O",
      "barrier": 179,
      "error": 3
    },
    {
      "product": "CC1=C(CF)COC1O",
      "barrier": 202,
      "error": 9,
      "type": "[1,3] shift of a group"
    },
    {
      "product": "C/C(C=O)=C(/CO)CF",
      "barrier": 236,
      "error": 3
    },
    {
      "product": "CC1=C(CF)CC(O)O1",
      "barrier": 239,
      "error": 9,
      "type": "[1,3] shift of a group"
    },
    {
      "product": "C=C(CF)C(=C)C(O)O",
      "barrier": 252,
      "error": 3
    },
    {
      "product": "C[C@@]1(CF)O[C@H]2O[C@]21C",
      "barrier": 303,
      "error": 3
    }
  ]
}

{
  "reactant": "NC1=C2CSC2C(O)=C1",
  "reactions_kj_mol": [
    {
      "product": "C=C1C(N)=CC(=O)C1S",
      "barrier": 82,
      "error": 3
    },
    {
      "product": "NC1=CC(O)=CC12CS2",
      "barrier": 91,
      "error": 3,
      "type": "[1,5] shift of a group"
    },
    {
      "product": "NC1=CC(O)=C2SCC12",
      "barrier": 181,
      "error": 3,
      "type": "[1,5] hydrogen shift"
    }
  ]
}

{
  "reactant": "CO[C@]1(C)C(=[SH+])O[BH2-][C@@H]1C",
  "reactions_kj_mol": [
    {
      "product": "C/[O+]=C(\\C)C(C)[BH2-]OC=S",
      "barrier": 297,
      "error": 3
    }
  ]
}

{
  "reactant": "C[C@H]1[C@](C)(O)[C@@]1(C)NO",
  "reactions_kj_mol": [
    {
      "product": "CC(=N)[C@@](C)(O)[C@H](C)O",
      "barrier": 212,
      "error": 3
    },
    {
      "product": "CCC(C)(NO)C(C)=O",
      "barrier": 265,
      "error": 9
    },
    {
      "product": "C=C1[C@H](C)[C@]1(C)NO.O",
      "barrier": 326,
      "error": 3,
      "type": "loss of water"
    },
    {
      "product": "CC1=C(C)C1(C)NO.O",
      "barrier": 343,
      "error": 3,
      "type": "loss of water"
    }
  ]
}

{
  "reactant": "COCCC/C=C/O",
  "reactions_kj_mol": [
    {
      "product": "COCCCCC=O",
      "barrier": 263,
      "error": 1,
      "type": "[1,3] hydrogen shift"
    },
    {
      "product": "C=CCO.C=COC",
      "barrier": 266,
      "error": 1
    },
    {
      "product": "C#CCCCOC.O",
      "barrier": 357,
      "error": 1,
      "type": "loss of water"
    },
    {
      "product": "C.O=CCC/C=C/O",
      "barrier": 409,
      "error": 2,
      "type": "loss of methane"
    }
  ]
}

{
  "reactant": "CC(=C=CO)CCCl",
  "reactions_kj_mol": [
    {
      "product": "C/C(=C\\C=O)CCCl",
      "barrier": 205,
      "error": 2,
      "type": "[1,3] hydrogen shift"
    },
    {
      "product": "C/C(=C/C=O)CCCl",
      "barrier": 206,
      "error": 2,
      "type": "[1,3] hydrogen shift"
    },
    {
      "product": "CC1(/C(Cl)=C/O)CC1",
      "barrier": 256,
      "error": 9
    },
    {
      "product": "C=CC(C)=C=CO.Cl",
      "barrier": 262,
      "error": 2,
      "type": "loss of hydrogen chloride"
    },
    {
      "product": "C#CC(=C)CCCl.O",
      "barrier": 289,
      "error": 2,
      "type": "loss of water"
    },
    {
      "product": "C#C/C(C)=C\\CCl.O",
      "barrier": 306,
      "error": 2,
      "type": "loss of water"
    },
    {
      "product": "CC#CC=O.CCCl",
      "barrier": 347,
      "error": 2
    }
  ]
}

{
  "reactant": "C=C(OCl)P(C)OC1CCC1",
  "reactions_kj_mol": [
    {
      "product": "CP(OC1CCC1)C(=O)CCl",
      "barrier": 111,
      "error": 9,
      "type": "[1,3] shift of a group"
    }
  ]
}